Computed reactions, easiest found (electronic energies, gas phase; relative to the pair in contact; products in contact; closed-shell steps only; from a machine-learned potential)

**FC(F)(F)C1=CC1.[OH3+]**
  C=C(C[OH2+])C(F)(F)F   activation energy 11.2 ± 0.6 kcal/mol; reaction energy -48.1 ± 0.6 kcal/mol

---

**C=CC1=CC1.C=[O+]C**
  C.[C-]#[O+].[CH2+]C=C1CC1   activation energy 71.8 ± 2.1 kcal/mol; reaction energy -31.6 ± 0.4 kcal/mol  (loss of methane)

---

**C[S-].O=[N+]([O-])C1=CC1**
  CS(=O)O[N-]C1=CC1   activation energy 6.9 ± 2.1 kcal/mol; reaction energy -39.5 ± 2.1 kcal/mol
  CS[O-].O=NC1=CC1   activation energy 9.2 ± 2.1 kcal/mol; reaction energy -18.6 ± 2.1 kcal/mol  (substitution at oxygen)

---

**C[S-].N#CCC1=CC1**
  CS.N#C[CH-]C1=CC1   activation energy 5.0 ± 0.6 kcal/mol; reaction energy -1.2 ± 0.6 kcal/mol  (hydrogen transfer between molecules)
  CSC1(CC#N)[CH-]C1   activation energy 6.9 ± 0.6 kcal/mol; reaction energy -0.5 ± 0.6 kcal/mol  (addition)
  CSC1C[C-]1CC#N   activation energy 12.3 ± 0.6 kcal/mol; reaction energy -4.1 ± 0.6 kcal/mol  (addition)
  [CH-]=C(CC#N)CSC   activation energy 24.7 ± 0.6 kcal/mol; reaction energy -9.5 ± 0.6 kcal/mol

---

**C=[NH2+].FC(F)(F)C1=CC1**
  C=CC1(C(F)(F)F)C[NH2+]1   activation energy 15.3 ± 0.7 kcal/mol; reaction energy -39.2 ± 0.6 kcal/mol
  C[NH2+]C1(C(F)(F)F)C=C1   activation energy 20.0 ± 0.7 kcal/mol; reaction energy -22.8 ± 0.6 kcal/mol  (addition)
  C=C([CH2+])C(F)(F)F.C=N   activation energy 28.4 ± 0.7 kcal/mol; reaction energy 8.2 ± 0.6 kcal/mol

---

**COC1=CC1.[CH2-]C#N**
  CCC#N.[O-]C1=CC1   activation energy 14.5 ± 0.6 kcal/mol; reaction energy -43.3 ± 0.6 kcal/mol  (substitution at carbon)
  CO/[C-]=C/CCC#N   activation energy 28.9 ± 0.6 kcal/mol; reaction energy -35.5 ± 0.6 kcal/mol
  [CH-]=C(CCC#N)OC   activation energy 29.9 ± 0.6 kcal/mol; reaction energy -30.6 ± 0.6 kcal/mol
  CC#N.COC1=C[CH-]1   activation energy 33.5 ± 0.6 kcal/mol; reaction energy 30.0 ± 0.6 kcal/mol  (hydrogen transfer between molecules)

---

**C[Si](C)(C)C1=CC1.[Br-]**
  [CH2-]/C=C(/Br)[Si](C)(C)C   activation energy 31.2 ± 0.6 kcal/mol; reaction energy 11.0 ± 0.6 kcal/mol
  C[Si](C)(C)/[C-]=C\CBr   activation energy 31.9 ± 0.6 kcal/mol; reaction energy 26.6 ± 0.7 kcal/mol
  [CH2-]/C(=C/Br)[Si](C)(C)C   activation energy 38.5 ± 0.6 kcal/mol; reaction energy 20.7 ± 0.7 kcal/mol
  [CH-]=C(CBr)[Si](C)(C)C   activation energy 42.6 ± 0.6 kcal/mol; reaction energy 32.1 ± 0.6 kcal/mol

---

**C1=C(c2cccs2)C1.[NH4+]**
  C1=CC(=C2CC2)[S+]=C1.N   activation energy 6.7 ± 0.6 kcal/mol; reaction energy -6.9 ± 0.6 kcal/mol  (hydrogen transfer between molecules)
  C1=CC(C2=CC2)=[S+]C1.N   activation energy 14.9 ± 0.7 kcal/mol; reaction energy 10.2 ± 0.6 kcal/mol  (hydrogen transfer between molecules)